Calculated reaction energies (electronic energies, gas phase; products apart; closed-shell steps only; machine-learned potential, ±3 kJ/mol)

reactant: CO[C@@]1(C)NNC[C@H]1C
product: CC1=NNCC1C.CO
reaction energy: 26 kJ/mol

reactant: CO[C@@]1(C)NNC[C@H]1C
product: C=NNC(C)(CC)OC
reaction energy: 43 kJ/mol

reactant: CO[C@@]1(C)NNC[C@H]1C
product: C.COC1=NNCC1C
reaction energy: 22 kJ/mol